Calculated reactions, lowest barriers found (gas phase, electronic energies; products apart, ions in contact; closed-shell steps only)

O=C(F)C(Cl)(Cl)C1CO1
  O=C(F)OCC=C(Cl)Cl   Ea = 54.5 ± 0.6 kcal/mol, ΔE -22.6 ± 0.6 kcal/mol
  O=CCOC(F)=C(Cl)Cl   Ea = 56.3 ± 0.6 kcal/mol, ΔE +12.2 ± 0.6 kcal/mol
  O=C(F)[C@]1(Cl)OC[C@H]1Cl   Ea = 60.6 ± 0.7 kcal/mol, ΔE -9.2 ± 0.6 kcal/mol
  CC(=O)C(Cl)(Cl)C(=O)F   Ea = 61.1 ± 2.1 kcal/mol, ΔE -26.0 ± 0.6 kcal/mol
  Cl.O=C(F)/C(Cl)=C1\CO1   Ea = 68.0 ± 2.1 kcal/mol, ΔE +14.3 ± 0.6 kcal/mol
  FC(Cl)(Cl)C1CO1.[C-]#[O+]   Ea = 97.7 ± 0.7 kcal/mol, ΔE +10.5 ± 0.6 kcal/mol

CN[C@H](C)C[C@@](O)(F)Br
  Br.CNC(C)CC(=O)F   Ea = 35.6 ± 0.7 kcal/mol, ΔE +5.8 ± 0.7 kcal/mol
  C[NH2+]C(C)CC(=O)F.[Br-]   Ea = 38.9 ± 0.6 kcal/mol, ΔE -3.8 ± 0.7 kcal/mol
  Br.CNC(C)/C=C(\O)F   Ea = 45.2 ± 0.7 kcal/mol, ΔE +29.3 ± 0.7 kcal/mol
  CNC(C)CC(=O)Br.F   Ea = 48.5 ± 0.6 kcal/mol, ΔE +6.5 ± 0.6 kcal/mol
  CN[C@H](C)[C@@](O)(F)CBr   Ea = 63.7 ± 0.7 kcal/mol, ΔE +1.7 ± 0.6 kcal/mol
  C[NH2+]C(C)/C=C(\O)F.[Br-]   Ea = 68.2 ± 0.6 kcal/mol, ΔE +4.6 ± 0.7 kcal/mol
  CNC(C)C.O=C(F)Br   Ea = 95.5 ± 0.6 kcal/mol, ΔE +16.8 ± 0.6 kcal/mol
  C/C=N/C.CC(O)(F)Br   Ea = 107.9 ± 0.6 kcal/mol, ΔE +19.4 ± 0.6 kcal/mol

C=CC=C=C1CN1
  C=CC=C=[C-][NH+]=C   Ea = 38.8 ± 2.1 kcal/mol, ΔE +17.7 ± 2.1 kcal/mol
  C=C/C=C1\CC1=N   Ea = 40.7 ± 2.1 kcal/mol, ΔE -12.9 ± 0.5 kcal/mol
  C1#CCNCC=C1   Ea = 42.6 ± 2.1 kcal/mol, ΔE -8.3 ± 0.5 kcal/mol
  CC1C=C1C1=NC1   Ea = 51.5 ± 0.5 kcal/mol, ΔE +13.9 ± 0.5 kcal/mol

C/C=C(/C#CCl)CC=N
  C=C[C@]1(C#CCl)C[C@@H]1N   Ea = 42.4 ± 0.6 kcal/mol, ΔE +13.3 ± 0.6 kcal/mol
  C#N.C=C(C#CCl)CC   Ea = 42.9 ± 0.6 kcal/mol, ΔE +9.4 ± 0.6 kcal/mol
  C/C=C1\CC=N\C1=C\Cl   Ea = 57.0 ± 2.1 kcal/mol, ΔE -39.0 ± 0.6 kcal/mol
  C[C@H]1N[C@H]2CC1=C=C2Cl   Ea = 74.8 ± 2.1 kcal/mol, ΔE +45.9 ± 0.6 kcal/mol
  C=CC(=C=CCl)CC=N   Ea = 77.2 ± 0.7 kcal/mol, ΔE -4.9 ± 0.6 kcal/mol

COC(Br)=C=C1CCCC1
  COC#CC1(Br)CCCC1   Ea = 37.1 ± 0.7 kcal/mol, ΔE +7.2 ± 0.7 kcal/mol
  BrC#CC1CCCC1.C=O   Ea = 57.5 ± 0.7 kcal/mol, ΔE +19.4 ± 0.7 kcal/mol
  CC(C(=O)Br)=C1CCCC1   Ea = 60.7 ± 0.7 kcal/mol, ΔE -47.1 ± 0.7 kcal/mol
  CBr.O=C=C=C1CCCC1   Ea = 64.3 ± 0.7 kcal/mol, ΔE +0.4 ± 0.7 kcal/mol
  COC1(C#CBr)CCCC1   Ea = 69.6 ± 0.7 kcal/mol, ΔE +8.8 ± 0.7 kcal/mol

COBOCCF
  C[O+]1CCO[BH-]1F   Ea = 62.0 ± 0.5 kcal/mol, ΔE -3.3 ± 0.5 kcal/mol
  C=COBOC.F   Ea = 66.8 ± 0.5 kcal/mol, ΔE +9.6 ± 0.5 kcal/mol
  CCOB(F)OC   Ea = 68.0 ± 0.5 kcal/mol, ΔE -52.6 ± 0.5 kcal/mol
  BOC.O=CCF   Ea = 71.5 ± 0.5 kcal/mol, ΔE +55.2 ± 0.5 kcal/mol
  C=CF.COBO   Ea = 76.8 ± 0.5 kcal/mol, ΔE +12.9 ± 0.5 kcal/mol
  COB1OCC1F.[H][H]   Ea = 82.0 ± 0.5 kcal/mol, ΔE +33.9 ± 0.5 kcal/mol
  COBOC(C)F   Ea = 99.7 ± 0.5 kcal/mol, ΔE -10.9 ± 0.5 kcal/mol